Calculated reactions, lowest barriers found (gas phase, no zero-point energy; products apart; closed-shell steps only; machine-learned potential)

# OC1C=C(C=S)C1=S
→ O/C=C/C(=C=S)C=S: barrier 21.2 ± 0.6 kcal/mol; energy change -8.8 ± 0.6 kcal/mol  (ring opening)
→ O/C=C\C(=C=S)C=S: barrier 31.9 ± 0.6 kcal/mol; energy change -9.7 ± 0.6 kcal/mol  (ring opening)
→ [OH+]=C1CC(C=S)=C1[S-]: barrier 57.7 ± 0.6 kcal/mol; energy change +3.5 ± 2.1 kcal/mol  ([1,2] hydrogen shift)
→ OC1=C/C(=C/S)C1=S: barrier 58.5 ± 0.7 kcal/mol; energy change -7.5 ± 0.6 kcal/mol  ([1,5] hydrogen shift)


# C1=NCNNC1
→ C=CN=C.N=N: barrier 46.9 ± 0.4 kcal/mol; energy change +33.2 ± 0.4 kcal/mol  (retro-[4+2] cycloaddition)
→ C=N/C=C\NN: barrier 62.2 ± 0.4 kcal/mol; energy change +10.3 ± 0.4 kcal/mol
→ N=C/N=C\CN: barrier 71.5 ± 2.1 kcal/mol; energy change -14.3 ± 0.4 kcal/mol
→ C=NCNN=C: barrier 85.8 ± 2.0 kcal/mol; energy change +12.3 ± 0.4 kcal/mol
→ C=NNCC=N: barrier 98.3 ± 0.5 kcal/mol; energy change +6.9 ± 0.4 kcal/mol


# C=CNCC(=C)C
→ C=C(C)CCC=N: barrier 37.2 ± 0.5 kcal/mol; energy change -6.7 ± 0.5 kcal/mol  ([3,3] sigmatropic shift)
→ C=C1CNC(C)C1: barrier 55.2 ± 0.6 kcal/mol; energy change -12.3 ± 0.5 kcal/mol
→ C=C(C)C/N=C/C: barrier 63.9 ± 0.5 kcal/mol; energy change -4.4 ± 0.5 kcal/mol  ([1,3] hydrogen shift)
→ CC1CCC=NC1: barrier 71.1 ± 0.5 kcal/mol; energy change -21.8 ± 0.5 kcal/mol
→ CC1(C)C=CNC1: barrier 93.6 ± 0.5 kcal/mol; energy change -16.3 ± 0.5 kcal/mol